Easiest reactions found, calculated (gas phase, electronic energies; products apart, ions in contact; closed-shell steps only)

**BCOC(=C=C)CCCC**
- C=C=C(CCCC)OBC: energy change -225 ± 3 kJ/mol, Ea = 386 ± 9 kJ/mol

---

**CCC(C)(C=S)C(C)(Cl)Cl**
- C=C(Cl)Cl.CC/C(C)=C\S: energy change 106 ± 3 kJ/mol, Ea = 208 ± 3 kJ/mol
- C=C(Cl)C(C)(C=S)CC.Cl: energy change 68 ± 3 kJ/mol, Ea = 217 ± 3 kJ/mol
- C/C=C(/C)C(C)(Cl)Cl.C=S: energy change 122 ± 3 kJ/mol, Ea = 263 ± 9 kJ/mol
- C=C(CC)C(C)(Cl)Cl.C=S: energy change 114 ± 3 kJ/mol, Ea = 275 ± 9 kJ/mol

---

**C=C(C)C(=O)C1=C(N)C1**
- C=C(C)/C(O)=C1\CC1=N: energy change 27 ± 3 kJ/mol, Ea = 98 ± 3 kJ/mol
- CC1(C)C(=O)C12CC2=N: energy change 84 ± 3 kJ/mol, Ea = 230 ± 3 kJ/mol
- CC(C)=C([O-])C1=CC1=[NH2+]: energy change 115 ± 3 kJ/mol, Ea = 261 ± 3 kJ/mol
- C=C(C)C(=O)C(C)=C=N: energy change -103 ± 3 kJ/mol, Ea = 309 ± 3 kJ/mol

---

**C=C=C(C(=C)N)C(=O)S**
- C=C=C1C(=O)SC1(C)N: energy change -31 ± 3 kJ/mol, Ea = 96 ± 3 kJ/mol
- C=C1CC(N)=C1C(=O)S: energy change -69 ± 3 kJ/mol, Ea = 103 ± 3 kJ/mol
- C=C=C(C(=C)N)C(O)=S: energy change 18 ± 3 kJ/mol, Ea = 130 ± 3 kJ/mol
- C=C=CC(=C)N.O=C=S: energy change -34 ± 3 kJ/mol, Ea = 243 ± 3 kJ/mol
- C#C/C(C(=O)S)=C(/C)N: energy change -45 ± 3 kJ/mol, Ea = 270 ± 3 kJ/mol
- C=C=N.CC#CC(=O)S: energy change 133 ± 3 kJ/mol, Ea = 283 ± 3 kJ/mol
- C=C=C1C(=O)SCC1N: energy change -61 ± 3 kJ/mol, Ea = 294 ± 3 kJ/mol
- C=C(N)C1=CCSC1=O: energy change -159 ± 3 kJ/mol, Ea = 347 ± 3 kJ/mol

---

**COC1C=CONC1**
- C=N.CO/C=C\C=O: energy change -39 ± 2 kJ/mol, Ea = 144 ± 3 kJ/mol
- COC(C=N)CC=O: energy change -135 ± 2 kJ/mol, Ea = 171 ± 3 kJ/mol
- C1=CCONC1.C=O: energy change 63 ± 2 kJ/mol, Ea = 226 ± 3 kJ/mol

---

**COCC(Cl)C[O-]**
- COCC1CO1.[Cl-]: energy change -71 ± 2 kJ/mol, Ea = 34 ± 2 kJ/mol
- CO/C=C/CO.[Cl-]: energy change -121 ± 2 kJ/mol, Ea = 84 ± 2 kJ/mol
- COCCC=O.[Cl-]: energy change -178 ± 2 kJ/mol, Ea = 89 ± 2 kJ/mol
- COC[C-](Cl)CO: energy change 70 ± 2 kJ/mol, Ea = 141 ± 2 kJ/mol
- C=CCO.C=O.[Cl-]: energy change -112 ± 2 kJ/mol, Ea = 211 ± 2 kJ/mol

---

**C=CC/C=C(\C)C(C)C(N)=O**
- C=CC/C=C(\C)C(C)C(=N)O: energy change 57 ± 3 kJ/mol, Ea = 202 ± 3 kJ/mol
- C=CC[C@H]1NC(=O)[C@H](C)[C@@H]1C: energy change -55 ± 3 kJ/mol, Ea = 329 ± 3 kJ/mol
- C/C=C/C=C(\C)C(C)C(N)=O: energy change -29 ± 3 kJ/mol, Ea = 340 ± 3 kJ/mol
- C=CC[C@H]1O[C@H](N)[C@H](C)C1=C: energy change 74 ± 3 kJ/mol, Ea = 385 ± 3 kJ/mol
- C[C@H](C(N)=O)[C@@]1(C)C=CCC1: energy change -67 ± 3 kJ/mol, Ea = 432 ± 4 kJ/mol

---

**C=CC(C)(N=O)OC**
- C=C/C(C)=N/O.C=O: energy change -40 ± 2 kJ/mol, Ea = 181 ± 2 kJ/mol
- C/C=C(/C)N=O.C=O: energy change 19 ± 2 kJ/mol, Ea = 203 ± 2 kJ/mol
- C=CC(=C)N=O.CO: energy change 70 ± 2 kJ/mol, Ea = 303 ± 2 kJ/mol

---

**C=N[C@]12C[C@H]1N(C)CN2**
- C=N[C-](C/C=N/C)[NH+]=C: energy change 58 ± 3 kJ/mol, Ea = 203 ± 3 kJ/mol
- C=C1/C(=N\C)NCN1C: energy change -101 ± 3 kJ/mol, Ea = 225 ± 9 kJ/mol
- C=NC1(N=C)CC1NC: energy change 34 ± 3 kJ/mol, Ea = 260 ± 3 kJ/mol
- C=NC1=NCN(C)CC1: energy change -95 ± 3 kJ/mol, Ea = 275 ± 9 kJ/mol
- C=NC1=NCN(C)C1C: energy change -95 ± 3 kJ/mol, Ea = 347 ± 3 kJ/mol

---

**C#CC(Cl)C[O-]**
- C#CC1CO1.[Cl-]: energy change -72 ± 2 kJ/mol, Ea = 18 ± 2 kJ/mol
- ClC1[C-]=COC1: energy change -22 ± 2 kJ/mol, Ea = 59 ± 2 kJ/mol
- [CH-]=C1OCC1Cl: energy change 66 ± 2 kJ/mol, Ea = 75 ± 2 kJ/mol
- [CH-]=C=C(Cl)CO: energy change 3 ± 2 kJ/mol, Ea = 115 ± 2 kJ/mol

---

**CC1(N(O)Br)C=N1**
- C[C@]1(N=O)N[C@H]1Br: energy change -92 ± 2 kJ/mol, Ea = 100 ± 3 kJ/mol
- Br.CC1(N=O)C=N1: energy change 9 ± 2 kJ/mol, Ea = 108 ± 9 kJ/mol
- Br.[C-]#[N+]/C(C)=N\O: energy change -129 ± 2 kJ/mol, Ea = 136 ± 2 kJ/mol
- CC1=NC1.O=NBr: energy change -6 ± 2 kJ/mol, Ea = 163 ± 2 kJ/mol
- [C-]#[N+]C(C)N(O)Br: energy change -71 ± 2 kJ/mol, Ea = 186 ± 2 kJ/mol

---

**CSC1(C(C)=O)NC=NC1=O**
- CSC(/N=C\N=C=O)=C(\C)O: energy change 66 ± 3 kJ/mol, Ea = 127 ± 3 kJ/mol
- CSC1=C(C)OC(N=C=O)N1: energy change 56 ± 3 kJ/mol, Ea = 173 ± 3 kJ/mol
- C=C=O.CSc1[nH]cnc1O: energy change 122 ± 3 kJ/mol, Ea = 200 ± 3 kJ/mol
- C[SH+]C1(C(C)=O)N=CN=C1[O-]: energy change 152 ± 3 kJ/mol, Ea = 230 ± 3 kJ/mol
- C=S.CC(=O)c1[nH]c[nH+]c1[O-]: energy change 104 ± 3 kJ/mol, Ea = 278 ± 3 kJ/mol
- C=C(O)C1(SC)NC=NC1=O: energy change 51 ± 3 kJ/mol, Ea = 307 ± 3 kJ/mol